Computed reactions and their energies (gas phase, no zero-point energy; ±2 kJ/mol)

reaction, reaction energy (kJ/mol)
NC1=NC(O)=NCC1 >> NC1=NC(=O)NCC1  -37
NC1=NC(O)=NCC1 >> N=C1CCN=C(O)N1  -2
NC1=NC(O)=NCC1 >> C=N/C(O)=N\C(=C)N  149
NC1=NC(O)=NCC1 >> NC1=CCNC(O)=N1  30
NC1=NC(O)=NCC1 >> NC1CC=NC(O)=N1  64
NC1=NC(O)=NCC1 >> N[C@@]12C[C@@H]1NC(O)=N2  105
NC1=NC(O)=NCC1 >> N=C1CCNC(O)=N1  1
NC1=NC(O)=NCC1 >> NC1=CCN=C(O)N1  39
NC1=NC(O)=NCC1 >> CC/N=C(/O)N=C=N  103